Calculated reactions and barriers (gas phase, no zero-point energy; relative to separate molecules; ±0.7 kcal/mol)

CS(=O)(=O)CC(=[O:1])[OH:2].[CH:3]#[N:4]>>CS(=O)(=O)CC([O:1][CH:3]=[NH:4])=[O:2]
broken O2–H5; formed O1–C3, H5–N4
energy change -2.7 kcal/mol; activation energy 22.7 kcal/mol

CS(=O)([CH2:1]C(=O)O)=[O:2].[CH:3]#[N:4]>>CS(=O)(=[CH:1]C(=O)O)[O:2][CH:3]=[NH:4]
broken C1–H5; formed O2–C3, H5–N4
energy change 28.8 kcal/mol; activation energy 49.0 kcal/mol

O=C(O)CS(=O)([CH3:1])=[O:2].[CH:3]#[N:4]>>O=C(O)CS(=O)(=[CH2:1])[O:2][CH:3]=[NH:4]
broken C1–H5; formed O2–C3, H5–N4
energy change 42.0 kcal/mol; activation energy 58.2 kcal/mol